Substituent effects on [R]C=C=O with phosphaethene (addition), computed (gas phase, no zero-point energy; relative to separate molecules; lowest routes found; ±0.5 kcal/mol)

R = dimethylamino: C=P.CN(C)C=C=O → CPOC#CN(C)C

barrier, kcal/mol
C=P.CN(C)C=C=O → CPOC#CN(C)C: 27.0
C#CC=C=O.C=P → C#CC#COPC: 27.9
C=P.C[Si](C)(C)C=C=O → CPOC#C[Si](C)(C)C: 28.1
C=P.CC=C=O → CC#COPC: 29.4
C=P.O=C=CCF → CPOC#CCF: 30.8
C=P.NCC=C=O → CPOC#CCN: 31.6
C=C=O.C=P → C#COPC: 32.5
C=P.O=C=CF → CPOC#CF: 33.5